Easiest reactions found, calculated (gas phase, no zero-point energy; reactants and products apart)

reaction, reaction energy, barrier (kJ/mol)
C1=NPNCS1.CC(S)C#CS>>C[C@H](S)/C=C(\S)[C@@H]1N=PNCS1,-189 ± 4,101 ± 4
CC1(Cl)COCC1=S>>CC1=COCC1=S.Cl,+7 ± 2,225 ± 2
CC1(Cl)COCC1=S>>C=C1COCC1=S.Cl,+72 ± 2,228 ± 3
CC1(Cl)COCC1=S>>C[C@]1(Cl)C=[O+]C[C@H]1[S-],+197 ± 9,261 ± 2
CC1(Cl)COCC1=S>>C=C(Cl)COCC=S,+103 ± 2,288 ± 9
C=C(S)C(C)(O)Cl>>C=C(S)C(C)=O.Cl,+24 ± 2,126 ± 2
C=C(S)C(C)(O)Cl>>C=C(O)C(=C)S.Cl,+79 ± 2,149 ± 2
C=C(S)C(C)(O)Cl>>C/C(O)=C(/S)CCl,-14 ± 2,152 ± 2
C=C(S)C(C)(O)Cl>>CC(=O)C(C)(S)Cl,-32 ± 2,222 ± 2
C=C(S)C(C)(O)Cl>>CC(=S)C(C)(O)Cl,-21 ± 2,251 ± 2
C=C(S)C(C)(O)Cl>>C=C(S)C(O)CCl,+26 ± 2,271 ± 2
C=C(S)C(C)(O)Cl>>C.C=C(S)C(=O)Cl,+29 ± 2,379 ± 2
OC1C[SiH2]C=N1>>C=C/N=C\[SiH2]O,-48 ± 2,181 ± 2
OC1C[SiH2]C=N1>>N=C[SiH2]CC=O,+33 ± 2,191 ± 2
OC1C[SiH2]C=N1>>C1=NC=[SiH]C1.O,+145 ± 2,273 ± 2
OC1C[SiH2]C=N1>>OC1N=CC[SiH2]1,+13 ± 2,279 ± 2
OC1C[SiH2]C=N1>>C[SiH2]/C=N\C=O,+11 ± 2,305 ± 2